Calculated relative energies of isomers, kcal/mol (gas phase, no zero-point energy; best shapes found; ±0.6 kcal/mol)

| isomer | energy |
|---|---|
| CC1(C)CCCSO1 | 0.0 |
| CC1CC(C)(C)OS1 | 1.5 |
| CC(C)(O)CCC=S | 2.8 |
| CC(C)=CCCSO | 13.4 |
| C=C(C)CCCSO | 15.5 |

| isomer | energy |
|---|---|
| C/C(CN=O)=C1/CPCS1 | 0.0 |
| C=C(C)C1(N=O)CPCS1 | 2.1 |
| CC(C)=C(CPC=S)N=O | 14.3 |